Computed reactions, easiest found (gas phase, electronic energies; products apart; closed-shell steps only; from a machine-learned potential)

Reactions of CO[C@H]1N[C@@H]1CF
- CO/C=[NH+]/[CH-]CF: energy change 106 ± 2 kJ/mol   activation energy 168 ± 2 kJ/mol  (ring opening)
- COC1[NH2+][C-]1CF: energy change 178 ± 2 kJ/mol   activation energy 252 ± 2 kJ/mol  ([1,2] hydrogen shift)
- CO.FCC1C=N1: energy change 117 ± 2 kJ/mol   activation energy 271 ± 2 kJ/mol  (loss of methanol)
- C=C1NC1OC.F: energy change 93 ± 2 kJ/mol   activation energy 316 ± 2 kJ/mol  (loss of hydrogen fluoride)


Reactions of COC[C@H]1N[C@@H]1CF
- COC/C=N/CCF: energy change -37 ± 2 kJ/mol   activation energy 296 ± 2 kJ/mol
- COC[C@H]1NC[C@@H]1F: energy change -9 ± 2 kJ/mol   activation energy 307 ± 2 kJ/mol
- C=C1NC1COC.F: energy change 91 ± 2 kJ/mol   activation energy 319 ± 2 kJ/mol  (loss of hydrogen fluoride)
- C=C1NC1CF.CO: energy change 106 ± 2 kJ/mol   activation energy 348 ± 2 kJ/mol  (loss of methanol)


Reactions of C=CC[C@H]1N[C@H]1C(F)(F)F
- C=CCCC(=N)C(F)(F)F: energy change -62 ± 3 kJ/mol   activation energy 281 ± 9 kJ/mol
- C=CC/C=C(/N)C(F)(F)F: energy change -49 ± 3 kJ/mol   activation energy 291 ± 9 kJ/mol
- C=CCC1NC1=C(F)F.F: energy change 179 ± 3 kJ/mol   activation energy 362 ± 3 kJ/mol  (loss of hydrogen fluoride)
- FC(F)(F)[C@H]1[C@H]2CCCN12: energy change -36 ± 3 kJ/mol   activation energy 397 ± 3 kJ/mol


Reactions of C[C@H]1N[C@@H]1CF
- C[CH-]/[NH+]=C/CF: energy change 92 ± 2 kJ/mol   activation energy 191 ± 2 kJ/mol  (ring opening)
- CCC(=N)CF: energy change -66 ± 2 kJ/mol   activation energy 269 ± 9 kJ/mol
- C[C-]1[NH2+]C1CF: energy change 213 ± 2 kJ/mol   activation energy 271 ± 2 kJ/mol  ([1,2] hydrogen shift)
- C/C=N/CCF: energy change -48 ± 2 kJ/mol   activation energy 289 ± 2 kJ/mol
- C=CC(N)CF: energy change -37 ± 2 kJ/mol   activation energy 294 ± 2 kJ/mol
- C=C1NC1C.F: energy change 87 ± 2 kJ/mol   activation energy 312 ± 2 kJ/mol  (loss of hydrogen fluoride)
- C=CF.CC=N: energy change 40 ± 2 kJ/mol   activation energy 363 ± 2 kJ/mol
- C[C@H](F)[C@H]1CN1: energy change -6 ± 2 kJ/mol   activation energy 420 ± 3 kJ/mol